Reactions found by calculation (gas phase, electronic energies; relative to separate molecules; closed-shell steps only; ±0.8 kcal/mol)

CC(F)(CS)[SH:1].CS[C:2]1=[C:3](O)C1 → CS[C@@:2]1([S:1][C@@](C)(F)CS)C[C@H:3]1O (addition): broken S1-H4; formed S1-C2, H4-C3; activation energy 29.5 kcal/mol; ΔE = -44.2 kcal/mol

---

C/N=[C:2](\C(Cl)=[CH2:1])[O:3]C#[C:4]C → CN=[C:2]=C(Cl)[CH2:1][C:4](C)=C=[O:3] ([3,3] sigmatropic shift): broken C2-O3; formed C1-C4; activation energy 30.4 kcal/mol; ΔE = -23.6 kcal/mol

CC#CO/C(=N/[CH3:2])C(Cl)=[CH2:1] → CC#CO/C(N=[CH2:2])=C(\Cl)[CH3:1] ([1,5] hydrogen shift): broken C2-H3; formed C1-H3; activation energy 38.7 kcal/mol; ΔE = 1.4 kcal/mol

---

CC(=O)NC(C=[CH2:3])[NH:2]/C=[CH:1]/C(F)(F)F → CC(=O)NC(C=[CH2:3])/[N:2]=C\[CH2:1]C(F)(F)F (rearrangement): broken N2-H4, C3-H5; formed C1-H5, C3-H4; activation energy 70.3 kcal/mol; ΔE = 0.1 kcal/mol

---

C(/C=C\C=[S:4])=[S:3].C=[C:1]=C(Cl)[NH:2]C → C=[C:1](/C(Cl)=[N:2]/C)[S:3]/C=C/C=C\[SH:4] (addition): broken N2-H5; formed C1-S3, H5-S4; activation energy 2.9 kcal/mol; ΔE = -43.6 kcal/mol